[1,6] hydrogen shift, calculated (electronic energies, gas phase; closed-shell steps only)

(barrier, reaction energy; kcal/mol)
- CC(/C=C/S)=C\SCO → C/C(=C\CS)[CH-]/[S+]=C\O: 91.8 ± 2.1, 35.5 ± 0.6
- C=CC#CN(C)N → C=[N+](N)[C-]=C=CC: 68.7 ± 0.7, 33.0 ± 0.5
- CC#CC(=C=N)CC → C=C=C=C([C]N)CC: 58.6 ± 0.6, 34.5 ± 0.6
- CC(=S)COC#CBr → C=C([S-])C[O+]=C=CBr: 46.2 ± 2.1, 34.3 ± 2.1
- CC1=C(SC(=O)F)CC1C → CC1=C(C)[C-](/[S+]=C(\O)F)C1: 70.5 ± 0.8, 66.4 ± 0.8